Easiest reactions found, calculated (electronic energies, gas phase; reactants and products apart; closed-shell steps only)

C/N=C(\S)NS
→ CNC(=S)[NH2+][S-]: barrier 130 ± 2 kJ/mol, reaction energy -1 ± 2 kJ/mol
→ CN/C(S)=N/S: barrier 161 ± 2 kJ/mol, reaction energy -21 ± 2 kJ/mol  ([1,3] hydrogen shift)
→ CN=C=[NH+][S-].S: barrier 179 ± 2 kJ/mol, reaction energy 182 ± 2 kJ/mol  (loss of hydrogen sulfide)
→ CN(S)C(=N)S: barrier 188 ± 2 kJ/mol, reaction energy -4 ± 2 kJ/mol  ([1,3] shift of a group)
→ CN=C=NS.S: barrier 199 ± 2 kJ/mol, reaction energy 88 ± 2 kJ/mol  (loss of hydrogen sulfide)
→ C=NC(=S)NS.[H][H]: barrier 202 ± 2 kJ/mol, reaction energy 111 ± 2 kJ/mol  (loss of hydrogen)

---

C=CC=C=C(N=C)C(=C)C
→ C=N/C(C(=C)C)=C1\C=CC1: barrier 156 ± 3 kJ/mol, reaction energy -11 ± 3 kJ/mol  (ring closure (ring of 4))
→ C=N/C(C(=C)C)=C1/C=CC1: barrier 164 ± 3 kJ/mol, reaction energy -11 ± 3 kJ/mol  (ring closure (ring of 4))

---

CC1(CF)CC=NO1
→ C=C(CF)C/C=N\O: barrier 284 ± 2 kJ/mol, reaction energy 68 ± 2 kJ/mol
→ C/C(=C/F)C/C=N\O: barrier 297 ± 2 kJ/mol, reaction energy 57 ± 2 kJ/mol
→ CC1(CF)C=C[N-][OH+]1: barrier 307 ± 2 kJ/mol, reaction energy 233 ± 2 kJ/mol  (hydrogen shift)
→ CC1(CF)C[C]NO1: barrier 308 ± 2 kJ/mol, reaction energy 149 ± 2 kJ/mol  ([1,2] hydrogen shift)
→ CC(/C=C\N=O)CF: barrier 331 ± 2 kJ/mol, reaction energy 120 ± 2 kJ/mol

---

C/C=C\C(=O)O.CN(O)Br
→ C[C@@H]([C@H](Br)C(=O)O)N(C)O: barrier 103 ± 9 kJ/mol, reaction energy -152 ± 3 kJ/mol
→ C/C=C\C(=O)ON(C)Br.O: barrier 202 ± 3 kJ/mol, reaction energy 10 ± 3 kJ/mol

---

C=C(CN)CP(C)C
→ C=C(C)CN.C=PC: barrier 203 ± 2 kJ/mol, reaction energy 127 ± 2 kJ/mol
→ CP(C)CC1(C)CN1: barrier 317 ± 2 kJ/mol, reaction energy 42 ± 2 kJ/mol
→ CP1CC(C)(CN)C1: barrier 396 ± 2 kJ/mol, reaction energy -3 ± 2 kJ/mol

---

CC/C=C/N1CNC1C
→ C=N/C=C/CC.CC=N: barrier 163 ± 3 kJ/mol, reaction energy 23 ± 3 kJ/mol  (retro-[2+2] cycloaddition)
→ C/C=N/C=C/CC.C=N: barrier 183 ± 9 kJ/mol, reaction energy 24 ± 3 kJ/mol  (retro-[2+2] cycloaddition)
→ C=[NH+]C(C)[N-]/C=C/CC: barrier 184 ± 9 kJ/mol, reaction energy 174 ± 9 kJ/mol  (ring opening)
→ CC[C@@H]1C=N[C@@H](C)NC1: barrier 245 ± 9 kJ/mol, reaction energy -124 ± 3 kJ/mol  ([1,3] shift of a group)

---

CC(Cl)C(=N)OC=N
→ CC(Cl)C#N.NC=O: barrier 98 ± 2 kJ/mol, reaction energy -20 ± 2 kJ/mol
→ C#N.CC(Cl)C(N)=O: barrier 98 ± 2 kJ/mol, reaction energy -37 ± 2 kJ/mol  (loss of hydrogen cyanide)
→ CC(Cl)=C=N.NC=O: barrier 198 ± 2 kJ/mol, reaction energy 88 ± 2 kJ/mol

---

CN(C)[C@@]12C[C@@H]1[C@H](Cl)[C@@H]2Br
→ CN(C)/C(=C/Br)C/C=C\Cl: barrier 300 ± 9 kJ/mol, reaction energy -36 ± 3 kJ/mol
→ CN(C)C1=C[C@H](Cl)[C@H](Br)C1: barrier 335 ± 9 kJ/mol, reaction energy -129 ± 3 kJ/mol

---

FC(F)(F)c1ccc(C2CN2CCl)cc1
→ FC(F)(F)C1=CC/C(=C/C/N=C/Cl)C=C1: barrier 326 ± 4 kJ/mol, reaction energy 77 ± 4 kJ/mol
→ FC(F)(F)C1=CCC(C2CN2CCl)=C=C1: barrier 486 ± 4 kJ/mol, reaction energy 323 ± 5 kJ/mol

---

C/C=C(/O)C(N)CO
→ C=O.CC/C(O)=C/N: barrier 181 ± 2 kJ/mol, reaction energy 77 ± 2 kJ/mol  (loss of formaldehyde)
→ CCC(=O)C(N)CO: barrier 265 ± 2 kJ/mol, reaction energy -48 ± 2 kJ/mol  ([1,3] hydrogen shift)
→ C=C/C(O)=C\CO.N: barrier 269 ± 2 kJ/mol, reaction energy 74 ± 2 kJ/mol  (loss of ammonia)

---

O=CC1CN1CF
→ C=[N+](/C=C/[O-])CF: barrier 152 ± 2 kJ/mol, reaction energy 76 ± 2 kJ/mol  (ring opening)
→ O/C=C\C/N=C\F: barrier 178 ± 2 kJ/mol, reaction energy -42 ± 2 kJ/mol
→ C=NCC(F)C=O: barrier 272 ± 2 kJ/mol, reaction energy -32 ± 2 kJ/mol
→ O/C=C/C/N=C\F: barrier 273 ± 2 kJ/mol, reaction energy -38 ± 2 kJ/mol
→ CC(C=O)/N=C/F: barrier 289 ± 9 kJ/mol, reaction energy -74 ± 2 kJ/mol
→ C=NC(C=O)CF: barrier 300 ± 2 kJ/mol, reaction energy -29 ± 2 kJ/mol
→ O/C=C/C/N=C/F: barrier 305 ± 2 kJ/mol, reaction energy -36 ± 2 kJ/mol
→ O/C=C1\CN1CF: barrier 313 ± 2 kJ/mol, reaction energy 91 ± 2 kJ/mol  ([1,3] hydrogen shift)

---

CC1(OC#CN)CC=N1
→ CC1=NC(C(N)=C=O)C1: barrier 75 ± 3 kJ/mol, reaction energy -159 ± 3 kJ/mol  ([3,3] sigmatropic shift)
→ C=C/N=C(\C)OC#CN: barrier 129 ± 3 kJ/mol, reaction energy -39 ± 3 kJ/mol  (ring opening)
→ CC1=CC=N1.NC=C=O: barrier 216 ± 3 kJ/mol, reaction energy 104 ± 3 kJ/mol
→ [C-]#[N+]C(C)(C)OC#CN: barrier 323 ± 3 kJ/mol, reaction energy -24 ± 3 kJ/mol